[3,3] sigmatropic shift: 10 computed examples (gas phase, no zero-point energy; closed-shell steps only)

(reaction energy, barrier; kcal/mol)
C=N/C(=C/O)N=C=NN>>N#CN(N)CN=C=CO  +12 ± 1  42 ± 1
C=C=CC(O)N=C>>C#CCC/N=C/O  -13 ± 1  28 ± 1
C=C1C=C(S)NO1>>N=C(S)C1CC1=O  -13 ± 1  27 ± 2
C=C=C1OCC1=C=S>>C=C1C(=O)C(=C)C1=S  -44 ± 1  42 ± 2
C=C(C#N)OC(C)C#CC>>CC=C=C(C)CC(=O)C#N  -15 ± 1  28 ± 1
C=CCC(C#CO)(CO)N=C>>C=CCC(O)=C=C(CO)N=C  -12 ± 1  32 ± 1
CC(N=C=O)OC=S>>C/C=N/C(=O)SC=O  +3 ± 1  21 ± 1
C#CNOC1=CC1>>N=C=CC1CC1=O  -84 ± 1  11 ± 1
C=C[C@]1(F)C[C@]1(C)C(=C)C>>CC1=C(C)CC(F)=CCC1  -25 ± 1  23 ± 1
C=C(COC(=S)SC)SC>>C=C(CSC(=O)SC)SC  -16 ± 1  31 ± 1